Calculated relative energies of isomers, kcal/mol (electronic energies, gas phase; best shapes found; ±0.6 kcal/mol)

C#C/C=C1/OCOC1F  0.0
C#CC1=CC(F)OCO1  2.8
C#CC#CC(F)OCO  27.4

---

CC1=C2O[SiH2]OC2CC1  0.0
CC1=C(O[SiH3])CCC1=O  21.3
CC1=C(O)CC=C1O[SiH3]  38.1
CC1=C(O[SiH3])CC=C1O  39.0
C/C=C(/O[SiH3])C(C)=C=O  52.6
C/C=C(/CC=C=O)O[SiH3]  54.5
C[C@]12C(=O)C[C@H]1[C@@H]2O[SiH3]  61.9

---

CNC1=NOCC12SS2  0.0
CNC1=NOCC(=S)S1  1.6
C/N=C1/NOCC12SS2  13.8
CN=C=NOCC1SS1  28.8

---

CC1CC(C(=S)C#N)=CO1  0.0
C/C=C\C(C=O)=C(/S)C#N  10.3
CC/C=C(\C=O)C(=S)C#N  11.9
C/C=C\C(C=O)C(=S)C#N  18.7
C=CCC(C=O)C(=S)C#N  19.7

---

C[C@@H](CO)C(=O)/C=N/[C@H](C)O  0.0
C[C@H]1CO[C@]1(O)/C=N/[C@H](C)O  9.8
C[C@@H](CO)C(O)=C=N[C@H](C)O  22.3

---

CC1NC=CN(C)C1=O  0.0
CC1=C([O-])N(C)CC=[NH+]1  24.5
CC1=C(O)N(C)C=CN1  27.2
CC1=C([O-])[NH+](C)C=CN1  41.8